Computed reactions and their energies (gas phase, no zero-point energy; products apart; ±0.6 kcal/mol)

# C#CC1([SiH3])CCC1=O
- O=C1C=C=C([SiH3])CC1: energy change +0.3 kcal/mol
- C#CC([SiH3])=C=O.C=C: energy change +22.7 kcal/mol
- C#CC(=[SiH2])CCC=O: energy change +18.1 kcal/mol
- C#CC(=C)[SiH3].C=C=O: energy change +23.9 kcal/mol